Computed reactant, transition state and product (gas phase, no zero-point energy; from a machine-learned potential, ±0.03 eV)

C[C@@H]1CO[C@H]2CN[C@H]2O1 → C[C@@H](O)CO[C@@H]1C=NC1

Reactant (Å):
C -1.45 -0.81 1.58
C -1.06 -0.95 0.12
C 0.33 -1.54 -0.06
O 1.32 -0.71 0.50
C 1.23 0.62 0.09
C 1.48 1.04 -1.38
N 0.39 2.03 -1.19
C -0.17 1.25 -0.10
O -1.11 0.30 -0.58
H -1.54 -1.79 2.04
H -2.41 -0.30 1.65
H -0.71 -0.24 2.13
H -1.78 -1.58 -0.40
H 0.41 -2.50 0.45
H 0.52 -1.69 -1.13
H 1.84 1.21 0.77
H 1.24 0.24 -2.08
H 2.45 1.47 -1.62
H -0.24 2.15 -1.97
H -0.61 1.83 0.70

Transition state (Å), 2.65 eV above it:
C -1.64 -1.02 1.39
C -1.11 -0.87 -0.02
C 0.32 -1.36 -0.16
O 1.24 -0.59 0.61
C 1.38 0.74 0.20
C 1.59 1.09 -1.30
N 0.37 1.95 -1.26
C 0.14 1.60 0.05
O -1.20 0.52 -0.38
H -1.66 -2.08 1.68
H -2.65 -0.62 1.46
H -1.00 -0.49 2.10
H -1.74 -1.42 -0.72
H 0.40 -2.37 0.22
H 0.61 -1.36 -1.21
H 2.12 1.18 0.86
H 1.54 0.25 -1.99
H 2.50 1.65 -1.50
H -0.67 1.03 -1.33
H -0.39 2.20 0.78

Product (Å), at 0.63 eV:
C -1.53 -1.47 1.53
C -1.37 -0.99 0.11
C 0.08 -0.99 -0.34
O 0.93 -0.32 0.58
C 1.40 0.94 0.19
C 2.14 1.13 -1.17
N 1.16 2.22 -1.49
C 0.50 1.99 -0.41
O -1.94 0.31 0.05
H -1.14 -2.48 1.64
H -2.59 -1.46 1.81
H -0.99 -0.81 2.21
H -1.91 -1.66 -0.57
H 0.43 -2.02 -0.41
H 0.15 -0.54 -1.34
H 1.97 1.31 1.04
H 2.06 0.29 -1.85
H 3.17 1.48 -1.13
H -1.98 0.58 -0.88
H -0.40 2.50 -0.08

Changing bonds at start, saddle and product (Å; atoms numbered as listed): N7–H19 1.01, 1.38, 3.60; C8–O9 1.42, 1.77, 2.99; O9–H19 2.47, 1.21, 0.96